Lowest calculated barriers found (electronic energies, gas phase; products apart; closed-shell steps only; from a machine-learned potential)

reaction, barrier, reaction energy (kcal/mol)
CCCC(F)(Cl)C=N >> CC/C=C(\F)C=N.Cl  56.2 ± 0.6  15.1 ± 0.6
CCCC(F)(Cl)C=N >> CC/C=C(/F)C=N.Cl  56.7 ± 0.6  16.9 ± 0.6
CCCC(F)(Cl)C=N >> CC/C=C(\Cl)C=N.F  65.6 ± 0.6  9.8 ± 0.6
CCCC(F)(Cl)C=N >> CCCC(F)=C=N.Cl  73.6 ± 0.6  33.3 ± 0.6
CCCC(F)(Cl)C=N >> CCCC(Cl)=C=N.F  81.0 ± 0.6  23.9 ± 0.6
CCCC(F)(Cl)C=N >> N[C@H]1CCC[C@]1(F)Cl  87.8 ± 0.6  -12.2 ± 0.6
C=C(N)C(=C)C(C)=N >> CC(=N)C1=C(N)CC1  40.3 ± 0.6  3.8 ± 0.6
C=C(N)C(=C)C(C)=N >> C=C1C(=N)CC1(C)N  47.0 ± 0.6  10.0 ± 0.6
C=C(N)C(=C)C(C)=N >> C=C(C(C)=N)C(C)=N  65.5 ± 0.6  -2.2 ± 0.6
C=C(N)C(=C)C(C)=N >> CC(=N)C1(C)CC1=N  67.4 ± 2.1  19.3 ± 0.6